Calculated reaction path (gas phase, electronic energies; machine-learned potential, ±2 kJ/mol)

COC1(CBr)CC1(C)C → C=C(OC)C(C)(C)CBr

Reactant (Å):
C 1.155 -0.021 2.367
O 0.226 0.528 1.446
C 0.419 0.124 0.124
C 1.611 0.742 -0.544
Br 3.256 -0.317 -0.375
C -0.034 -1.265 -0.237
C -0.867 -0.078 -0.653
C -0.927 0.266 -2.121
C -2.164 0.174 0.074
H 2.143 0.428 2.257
H 1.245 -1.101 2.234
H 0.768 0.195 3.359
H 1.484 0.858 -1.612
H 1.834 1.705 -0.093
H -0.400 -1.870 0.581
H 0.526 -1.793 -0.997
H -0.038 -0.048 -2.664
H -1.778 -0.245 -2.574
H -1.065 1.337 -2.270
H -2.088 -0.083 1.126
H -2.446 1.225 0.003
H -2.958 -0.421 -0.378

Transition state (Å), 215 kJ/mol above it:
C 1.277 0.790 2.234
O 0.129 0.556 1.402
C 0.351 0.410 0.094
C 1.528 0.641 -0.545
Br 2.469 -2.205 0.627
C -0.111 -1.408 -0.550
C -0.859 -0.166 -0.667
C -1.025 0.366 -2.079
C -2.144 -0.086 0.140
H 1.700 1.770 2.016
H 2.007 -0.005 2.080
H 0.897 0.775 3.249
H 1.618 0.446 -1.599
H 2.406 0.976 -0.020
H -0.191 -2.031 0.330
H 0.503 -1.791 -1.352
H -0.135 0.224 -2.683
H -1.845 -0.165 -2.562
H -1.267 1.426 -2.054
H -2.023 -0.506 1.133
H -2.455 0.953 0.241
H -2.925 -0.632 -0.387

Product (Å), at -54 kJ/mol:
C 1.272 0.766 2.401
O 0.369 0.138 1.513
C 0.472 0.472 0.199
C 1.318 1.386 -0.288
Br 1.372 -2.543 -0.651
C -0.393 -1.810 -0.272
C -0.523 -0.326 -0.612
C -0.358 -0.109 -2.111
C -1.943 0.084 -0.197
H 1.110 1.844 2.425
H 2.303 0.560 2.111
H 1.074 0.344 3.382
H 1.342 1.584 -1.345
H 1.994 1.942 0.339
H -0.552 -1.988 0.786
H -1.088 -2.398 -0.865
H 0.642 -0.382 -2.446
H -1.078 -0.727 -2.647
H -0.545 0.931 -2.373
H -2.089 -0.038 0.875
H -2.116 1.129 -0.453
H -2.681 -0.524 -0.722

Bond lengths, start to saddle to product (Å; atoms in order): C3–C6 1.50, 1.98, 2.49; C4–Br5 1.96, 3.22, 3.95; Br5–C6 3.43, 2.95, 1.95


C=CO[C@]1(C)C[C@H]1C → C/C=C(\C)CCC=O

Reactant (Å):
C -1.432 -2.124 1.060
C -1.990 -0.914 0.995
O -1.462 0.235 0.503
C -0.171 0.165 -0.067
C -0.166 -0.412 -1.453
C 0.963 -0.028 0.897
C 0.680 1.335 0.307
C 1.633 1.974 -0.666
H -0.438 -2.337 0.706
H -2.008 -2.925 1.497
H -2.988 -0.731 1.365
H -0.607 -1.406 -1.458
H 0.847 -0.488 -1.839
H -0.746 0.223 -2.124
H 1.838 -0.558 0.540
H 0.705 -0.200 1.930
H 0.181 2.017 0.981
H 2.142 1.229 -1.274
H 1.114 2.658 -1.337
H 2.397 2.539 -0.134

Transition state (Å), 229 kJ/mol above it:
C -1.355 -1.990 1.050
C -1.989 -0.788 0.885
O -1.640 0.072 -0.030
C 0.089 0.087 -0.105
C 0.338 -0.434 -1.495
C 0.581 -0.699 1.001
C 0.611 1.341 0.258
C 1.277 2.296 -0.676
H -0.854 -2.474 0.226
H -1.602 -2.606 1.904
H -2.698 -0.437 1.636
H -0.077 -1.432 -1.600
H 1.406 -0.474 -1.712
H -0.146 0.210 -2.226
H 1.324 -1.464 0.820
H 0.515 -0.307 2.002
H 0.399 1.683 1.261
H 1.830 1.785 -1.461
H 0.526 2.925 -1.164
H 1.959 2.957 -0.145

Product (Å), at -95 kJ/mol:
C -1.428 -1.482 0.586
C -2.338 -0.301 0.413
O -2.924 -0.029 -0.607
C 0.614 -0.080 0.065
C 0.794 -0.620 -1.325
C -0.035 -1.024 1.043
C 0.957 1.154 0.452
C 1.583 2.230 -0.377
H -1.390 -2.037 -0.349
H -1.860 -2.131 1.352
H -2.441 0.347 1.304
H 1.177 -1.642 -1.286
H 1.482 -0.024 -1.917
H -0.160 -0.654 -1.853
H 0.588 -1.912 1.175
H -0.116 -0.541 2.018
H 0.757 1.421 1.486
H 1.801 1.905 -1.389
H 0.920 3.094 -0.442
H 2.512 2.575 0.079

Bond lengths, start to saddle to product (Å; atoms in order): O3–C4 1.41, 1.73, 3.60; C6–C7 1.51, 2.17, 2.47; C1–C6 3.19, 2.33, 1.54